Calculated reactions, lowest barriers found (gas phase, electronic energies; machine-learned potential, ±0.8 kcal/mol)

**CN[C@@H]1OC[C@]1(C#N)C#CF**
* C/N=C/OCC(=C=CF)C#N, ΔE -25.4 kcal/mol, barrier 21.7 kcal/mol
* C/N=C/C(C#N)(C#CF)CO, ΔE -9.4 kcal/mol, barrier 44.7 kcal/mol